Calculated reaction path (gas phase, no zero-point energy; ±3 kJ/mol)

N[C@@H]1C[C@](N)(Cl)[C@@]1(F)[SiH3] → Cl.N=C1C[C@@H](N)[C@]1(F)[SiH3] (loss of hydrogen chloride)

Start (Å)
N 1.077 -0.920 2.064
C 0.308 -0.096 1.175
C -1.206 -0.374 1.124
C -1.161 -0.078 -0.379
N -1.397 1.299 -0.650
Cl -2.128 -1.188 -1.423
C 0.368 -0.352 -0.376
F 0.597 -1.718 -0.562
Si 1.530 0.628 -1.504
H 1.046 -1.885 1.760
H 2.049 -0.639 2.075
H 0.505 0.954 1.379
H -1.867 0.244 1.729
H -1.405 -1.428 1.303
H -2.310 1.582 -0.320
H -1.348 1.491 -1.642
H 0.951 0.723 -2.859
H 1.727 1.981 -0.956
H 2.819 -0.083 -1.556

Saddle point (Å), 147 kJ/mol above the start
N 1.157 -1.070 2.000
C 0.463 -0.095 1.221
C -1.082 -0.247 1.170
C -0.990 0.135 -0.265
N -1.638 0.996 -0.972
Cl -3.238 -1.343 -0.795
C 0.493 -0.197 -0.367
F 0.642 -1.532 -0.713
Si 1.667 0.863 -1.411
H 0.980 -2.002 1.651
H 2.156 -0.916 1.994
H 0.758 0.908 1.525
H -1.721 0.351 1.811
H -1.364 -1.295 1.236
H -2.647 1.007 -0.811
H -1.323 1.199 -1.910
H 1.154 0.933 -2.794
H 1.690 2.212 -0.819
H 2.996 0.237 -1.369

Product (Å), 35 kJ/mol from the start
N 0.901 -1.537 1.569
C 0.741 -0.178 1.113
C -0.756 0.206 1.007
C -0.652 -0.116 -0.469
N -1.493 -0.577 -1.294
Cl -4.269 -0.749 0.060
C 0.849 0.032 -0.445
F 1.551 -0.936 -1.150
Si 1.490 1.745 -0.951
H 0.257 -2.156 1.092
H 1.834 -1.873 1.366
H 1.372 0.479 1.709
H -0.952 1.259 1.195
H -1.448 -0.405 1.581
H -3.156 -0.723 -0.639
H -1.057 -0.824 -2.181
H 1.223 1.972 -2.381
H 0.784 2.744 -0.128
H 2.935 1.778 -0.671

Changing bonds at start, saddle and product (Å; atoms numbered as listed): C4-Cl6 1.80, 2.74, 3.71; N5-H15 1.01, 1.02, 1.79; Cl6-H15 2.99, 2.42, 1.31


CCC#CC(N)SC → C=S.CCC=C=CN

Start (Å)
C 0.008 -2.882 -0.722
C 1.001 -1.881 -1.309
C 0.947 -0.583 -0.636
C 0.907 0.479 -0.065
C 0.813 1.762 0.624
N 0.676 1.554 2.051
S -0.472 2.821 -0.161
C -1.906 1.751 0.016
H 0.075 -3.832 -1.249
H -1.011 -2.510 -0.808
H 0.217 -3.056 0.331
H 0.803 -1.737 -2.371
H 2.015 -2.274 -1.230
H 1.723 2.336 0.446
H -0.079 0.909 2.240
H 0.458 2.431 2.506
H -2.156 1.590 1.062
H -1.731 0.799 -0.482
H -2.735 2.263 -0.465

Saddle point (Å), 166 kJ/mol above the start
C -0.730 -2.582 -0.519
C 0.299 -1.660 -1.166
C 0.370 -0.343 -0.479
C 1.167 0.427 0.138
C 1.415 1.625 0.747
N 1.641 1.731 2.116
S -0.757 2.580 0.309
C -1.674 1.376 -0.415
H -0.787 -3.528 -1.053
H -1.719 -2.125 -0.531
H -0.466 -2.787 0.517
H 0.033 -1.492 -2.211
H 1.287 -2.119 -1.152
H 1.900 2.394 0.160
H 1.038 1.133 2.661
H 1.584 2.682 2.445
H -2.413 0.854 0.184
H -0.724 0.309 -0.502
H -1.912 1.468 -1.470

Product (Å), 99 kJ/mol from the start
C -0.358 -2.775 -0.294
C 0.550 -1.796 -1.033
C 0.163 -0.367 -0.765
C 0.922 0.521 -0.174
C 1.708 1.400 0.406
N 1.839 1.590 1.792
S -1.328 2.623 0.734
C -2.629 2.127 -0.071
H -0.103 -3.805 -0.539
H -1.403 -2.614 -0.562
H -0.266 -2.644 0.783
H 0.484 -1.983 -2.108
H 1.588 -1.947 -0.741
H 2.362 2.014 -0.201
H 1.056 1.217 2.309
H 1.982 2.558 2.036
H -3.208 1.267 0.255
H -0.838 -0.070 -1.076
H -2.969 2.625 -0.973

Bond lengths, start to saddle to product (Å; atoms in order): C5-S7 1.84, 2.41, 3.29; C8-H18 1.09, 1.43, 3.01; C3-H18 3.02, 1.27, 1.09


Nc1ccc(C(F)Cl)cc1 → N=C1C=CC(C(F)Cl)=CC1 (hydrogen shift)

Start (Å)
C -1.474 1.473 1.615
F -1.227 2.809 1.451
Cl -3.212 1.218 1.281
C -0.615 0.655 0.718
C 0.069 -0.445 1.221
C 0.865 -1.224 0.394
C 0.993 -0.908 -0.959
N 1.839 -1.644 -1.782
C 0.307 0.204 -1.462
C -0.491 0.972 -0.634
H -1.330 1.227 2.663
H -0.019 -0.699 2.269
H 1.398 -2.074 0.799
H 1.628 -1.588 -2.763
H 1.998 -2.593 -1.486
H 0.407 0.461 -2.509
H -1.021 1.824 -1.034

Saddle point (Å), 336 kJ/mol above the start
C -1.239 1.474 1.622
F -0.840 2.771 1.441
Cl -3.013 1.440 1.397
C -0.544 0.566 0.672
C 0.122 -0.531 1.139
C 0.792 -1.392 0.208
C 0.902 -0.901 -1.156
N 2.059 -1.346 -1.603
C -0.014 0.062 -1.673
C -0.669 0.811 -0.738
H -1.057 1.202 2.658
H 0.089 -0.779 2.193
H 0.558 -2.452 0.284
H 2.228 -1.423 -2.604
H 2.105 -1.761 -0.278
H -0.078 0.286 -2.728
H -1.289 1.639 -1.055

Product (Å), 113 kJ/mol from the start
C -1.246 1.434 1.592
F -0.905 2.734 1.343
Cl -3.012 1.296 1.384
C -0.526 0.522 0.664
C 0.210 -0.491 1.141
C 0.912 -1.443 0.227
C 1.059 -0.956 -1.194
N 1.988 -1.457 -1.917
C 0.107 0.061 -1.650
C -0.634 0.762 -0.774
H -1.036 1.216 2.634
H 0.275 -0.664 2.208
H 0.330 -2.373 0.197
H 1.943 -1.074 -2.861
H 1.894 -1.719 0.608
H 0.064 0.275 -2.710
H -1.303 1.541 -1.113

Changing bonds at start, saddle and product (Å; atoms numbered as listed): N8-H15 1.01, 1.39, 2.54; C6-H15 2.59, 1.45, 1.09